Loss of hydrogen cyanide: 12 computed examples (gas phase, no zero-point energy; products apart; closed-shell steps only; from a machine-learned potential)

barrier, reaction energy in kJ/mol
C=C(C=N)C(CC)(OC)ON → C#N.C=CC(CC)(OC)ON: 443 ± 3, 53 ± 3
C=NO/C(Cl)=N/CO → C#N.O=C(Cl)NCO: 104 ± 2, -221 ± 2
C=NC1N=C(C)OCO1 → C#N.CC1N=COCO1: 217 ± 3, 35 ± 3
N=CC1(Cl)CS1 → C#N.Cl[C-]1C[SH+]1: 276 ± 2, 279 ± 2
C=NC(C)(C)C#CC → C#N.CC=C=C(C)C: 179 ± 2, 16 ± 2
C=NN(C)CCC(C)=C=O → C#N.CNCCC(C)=C=O: 237 ± 3, -44 ± 3
BC(C)(C)O[C@@H](C)[C@H](P)C=N → BC(C)(C)OC(C)CP.C#N: 415 ± 3, 37 ± 3
C=CC(CC#N)OC(C)=O → C#N.C=CC(=C)OC(C)=O: 360 ± 9, 119 ± 3
C=CC(CC#N)OC(=O)CC(C)=O → C#N.C=CC(=C)OC(=O)CC(C)=O: 366 ± 9, 123 ± 4
C=NC(C)=C=C=O → C#N.CC#CC=O: 196 ± 2, 37 ± 2
C=CC(CC#N)OC(=O)CC(F)F → C#N.C=CC(=C)OC(=O)CC(F)F: 362 ± 9, 117 ± 4
CN(CN)SC#N → C#N.C=[N+]([S-])CN: 223 ± 2, 104 ± 2